NCCCO with 10 partners: lowest calculated barriers found (electronic energies, gas phase; relative to separate molecules; products apart, ions in contact; closed-shell steps only; from a machine-learned potential)

- hydrogen chloride → [Cl-].[NH3+]CCCO (barrier -0.22 ± 0.02 eV, reaction energy -0.29 ± 0.02 eV)
- borane → BC(N)CCO.[H][H] (barrier 0.81 ± 0.02 eV, reaction energy 0.33 ± 0.02 eV)
- formonitrile oxide → NCCCO/C=N\O (barrier 0.93 ± 0.02 eV, reaction energy -1.10 ± 0.02 eV)
- nitrone → CN(O)CNCCCO (barrier 1.08 ± 0.03 eV, reaction energy -0.54 ± 0.03 eV)
- cyclopentadiene → N[C@@H](CCO)[C@H]1C=CCC1 (barrier 2.29 ± 0.09 eV, reaction energy -0.73 ± 0.03 eV)
- 2-methoxybutadiene → C=C(CCOCCCN)OC (barrier 2.50 ± 0.03 eV, reaction energy -0.53 ± 0.03 eV)
- 1,3-butadiene → C/C=C\CC(CN)CO (barrier 2.57 ± 0.09 eV, reaction energy -0.81 ± 0.03 eV)
- dimethylamine → C=O.CCN.CNC (barrier 2.78 ± 0.02 eV, reaction energy 0.93 ± 0.02 eV)
- trimethylphosphine → C.CP(C)OCCCN (barrier 3.33 ± 0.03 eV, reaction energy -0.36 ± 0.03 eV)
- trimethylamine → CCCN.O.[CH]N(C)C (barrier 4.23 ± 0.03 eV, reaction energy 1.87 ± 0.03 eV)